Calculated reactions, lowest barriers found (gas phase, no zero-point energy; reactants and products apart; closed-shell steps only; from a machine-learned potential)

reaction, reaction energy, barrier (kJ/mol)
NC(=O)CS(=O)(=O)Cl.c1cc[nH]c1 >> NC(=O)CS(=O)(O)(Cl)n1cccc1  +185 ± 4  222 ± 4
C/N=c1/oc(Cl)cs1.C=CC(=C)NO >> C=C[C@@](C)(NO)[C@@]1(N=C)OC(Cl)=CS1  -36 ± 4  156 ± 4
C=NCC(C)C.CCC1=COC1 >> CCC1(C/N=C/C(C)C)COC1  -136 ± 4  120 ± 4
C=NCC(C)C.CCC1=COC1 >> CC[C@@H]1CO[C@H]1C/N=C/C(C)C  -144 ± 4  122 ± 4
C=NCC(C)C.CCC1=COC1 >> C=NC[C@@]1(CC)CO[C@H]1C(C)C  -125 ± 4  275 ± 9
NO[C@@H]1C=C[C@@H](O)O1 >> NOC(O)/C=C\C=O  +25 ± 2  191 ± 2
NO[C@@H]1C=C[C@@H](O)O1 >> N=O.OC1CC=CO1  +122 ± 2  199 ± 2
NO[C@@H]1C=C[C@@H](O)O1 >> NOc1ccco1.O  +25 ± 2  285 ± 2
NO[C@@H]1C=C[C@@H](O)O1 >> NO[C@@H]1C[C@H]2O[C@H]2O1  +53 ± 2  307 ± 2
NO[C@@H]1C=C[C@@H](O)O1 >> NOC(=O)C/C=C\O  -66 ± 2  315 ± 2